Calculated reactions (gas phase, electronic energies; relative to separate molecules; closed-shell steps only; from a machine-learned potential)

reactant: C#N.COCOCCF
product: CO/C=N\COCCF
barrier: 70 ± 1 kcal/mol

reactant: C#N.COCOCCF
product: COC/N=C\OCCF
barrier: 76 ± 1 kcal/mol

reactant: C#N.COCOCCF
product: COCOCC/N=C\F
barrier: 80 ± 1 kcal/mol

* * *

reactant: NC1=C(S)CCCC1=O
product: N=C1[C@@]2(O)CCC[C@@]12S
barrier: 48 ± 1 kcal/mol

reactant: NC1=C(S)CCCC1=O
product: [H][H].[NH2+]=C1C(=O)CCC=C1[S-]
barrier: 68 ± 1 kcal/mol

reactant: NC1=C(S)CCCC1=O
product: [NH2+]=C1C([O-])=CCCC1S
barrier: 80 ± 1 kcal/mol

* * *

reactant: NC(O)C(=S)C(=O)P
product: NC=O.OC(P)=C=S
barrier: 36 ± 1 kcal/mol

reactant: NC(O)C(=S)C(=O)P
product: N.O=CC(=S)C(=O)P
barrier: 39 ± 1 kcal/mol

reactant: NC(O)C(=S)C(=O)P
product: N[C@H](O)[C@]1(S)PC1=O
barrier: 39 ± 2 kcal/mol

reactant: NC(O)C(=S)C(=O)P
product: NC(O)C(=S)C(O)=P
barrier: 52 ± 1 kcal/mol

reactant: NC(O)C(=S)C(=O)P
product: N=CC(=S)C(=O)P.O
barrier: 58 ± 1 kcal/mol

reactant: NC(O)C(=S)C(=O)P
product: N/C(O)=C(\S)C(=O)P
barrier: 61 ± 2 kcal/mol